Addition, calculated (gas phase, electronic energies; relative to separate molecules; closed-shell steps only; from a machine-learned potential, ±3 kJ/mol)

reaction energy, barrier in kJ/mol
CC(C)C=C=O.ClC1CC=NS1 → CC(C)=CC(=O)N1CCC(Cl)S1: -119, 124
BC(=C)O.C=C1CCC1O → BC(=C)O[C@]1(C)CC[C@H]1O: -72, 201
CC(C)=CCN.CC([SiH3])NN → CC([SiH3])NNC(C)(C)CCN: -83, 237
CC1SC=C1F.CSC(=S)S → CSC(=S)S[C@H]1S[C@@H](C)[C@@H]1F: -125, 78
C1=CCCC1.N[C@H]1C[C@@H]1C=O → N[C@H]1C[C@@H]1[C@@H](O)[C@H]1C=CCC1: -49, 155
N=NCN.O=c1cnos1 → N/C=N/NC1(O)C=NOS1: -47, 170